Isomers by computed energy, kcal/mol (electronic energies, gas phase; best shapes found; from a machine-learned potential)

CC[C@@H](F)[C@H](C)C#CCN < CC[C@@H](F)[C@H](C)/C=C1\CN1 < CCC(F)C(C)=C=[C-]C[NH3+]
0.0, 9.2 ± 0.7, 57.1 ± 0.7

CNC(S)C(=O)O < C[NH2+]C([S-])C(=O)O < CNC(S)=C(O)O < CNC1SC1(O)O
0.0, 15.7 ± 0.5, 19.8 ± 0.5, 21.1 ± 0.5

C=CC(N)(C#N)Cc1ccc(C(F)(F)F)cc1 < C=C[C@@]1(C#N)CC2=CC=C(C(F)(F)F)C[C@H]2N1 < C=C1[C@@H]2C=C(CC=C2C(F)(F)F)C[C@]1(N)C#N
0.0, 19.8 ± 1.2, 66.9 ± 1.2

CN/N=C/CCO ≈ C/N=N/CCCO < C=NNCCCO < C=[NH+][N-]CCCO < CNN1CCCO1
0.0, 0.0, 1.3 ± 0.5, 20.4 ± 0.5, 24.8 ± 0.5

CC1(C)CCCNNC1N < CC(C)CCCN/N=C\N < CC(C)CCCN/N=C/N < CC(C)(C=N)CCCNN
0.0, 1.0 ± 0.7, 3.6 ± 0.7, 11.7 ± 0.7

N#CC1(C=O)CCCCN1 < N=C1CC=CCC1(N)C=O < C=CCCC(N)(C#N)C=O < C=CCC[C@@]1(C#N)N[C@@H]1O
0.0, 5.6 ± 0.7, 15.9 ± 0.7, 31.2 ± 0.7

NC[Si](N)(CN=O)OCO < NC[Si](O)(CCN=O)ON < NC[Si](/C=N\O)(CO)ON < C[Si](CO)(CNN=O)ON < NC[Si](CCO)(N=O)ON < NCC[Si](CO)(N=O)ON < NC[Si](CO)(CN=O)ON
0.0, 22.8 ± 0.7, 51.7 ± 0.7, 53.3 ± 0.7, 64.1 ± 2.1, 65.7 ± 2.1, 66.2 ± 0.7

CN/N=C/O < C=NNCO < C/N=N/CO < C[N-]/[NH+]=C\O
0.0, 2.8 ± 0.3, 3.0 ± 0.3, 21.8 ± 0.3

CCC(C)(N)C#N < CC1(N)[C]NCC1 < C[C@@H]1C(=N)[C@@]1(C)N
0.0, 38.9 ± 0.5, 40.7 ± 0.5

BC[C@@H]1CO[C@H](COC)S1 < BCC(CO)S/C=C/OC < B/C=C/COC(S)COC < BCC(S)CO/C=C/OC ≈ B/C=C\COC(S)COC
0.0, 6.4 ± 0.7, 15.6 ± 0.7, 17.8 ± 0.7, 17.8 ± 0.7